Calculated start, saddle point and product (electronic energies, gas phase; ±0.6 kcal/mol)

F[C@]12CC[C@H](CO1)N2[SiH3] → FC1=NC(CO[SiH3])CC1

19
reactant, positions in Å
F -2.174 -1.002 0.141
C -1.120 -0.171 0.181
C -0.973 0.658 1.450
C 0.510 1.090 1.309
C 0.901 0.432 -0.027
C 0.138 1.149 -1.153
O -1.213 0.712 -0.928
N 0.154 -0.834 0.055
Si 0.425 -2.172 -1.014
H -1.145 0.041 2.328
H -1.672 1.490 1.441
H 0.637 2.170 1.286
H 1.115 0.683 2.115
H 1.966 0.305 -0.197
H 0.188 2.235 -1.080
H 0.457 0.830 -2.145
H 0.113 -1.894 -2.435
H -0.389 -3.305 -0.554
H 1.865 -2.471 -0.905

19
transition state, 39.9 kcal/mol above the reactant
F -1.723 -1.444 0.962
C -0.774 -0.568 0.783
C -0.828 0.738 1.507
C 0.609 1.224 1.266
C 0.981 0.403 0.033
C 0.087 0.874 -1.187
O -0.992 -0.001 -1.217
N 0.410 -0.935 0.337
Si 0.023 -1.849 -1.266
H -1.087 0.574 2.551
H -1.584 1.375 1.055
H 0.673 2.294 1.079
H 1.249 0.973 2.110
H 2.043 0.336 -0.179
H -0.234 1.910 -1.038
H 0.667 0.823 -2.113
H 0.764 -1.309 -2.420
H -1.323 -2.409 -1.452
H 0.825 -3.069 -0.945

19
product, -8.8 kcal/mol relative to the reactant
F -1.624 -0.809 3.057
C -0.843 -0.301 2.113
C -0.254 1.055 2.338
C 0.583 1.211 1.060
C 0.261 -0.065 0.231
C -0.437 0.301 -1.068
O -0.762 -0.812 -1.867
N -0.600 -0.923 1.050
Si 0.316 -1.612 -2.801
H 0.333 1.075 3.254
H -1.044 1.798 2.438
H 0.315 2.112 0.509
H 1.644 1.271 1.287
H 1.167 -0.629 -0.002
H -1.371 0.818 -0.834
H 0.204 0.999 -1.621
H 1.088 -0.643 -3.611
H -0.464 -2.508 -3.664
H 1.279 -2.396 -2.000

Changing bonds at start, saddle and product (Å; atoms numbered as listed): C2–O7 1.42, 2.09, 4.01; N8–Si9 1.73, 1.89, 4.02; O7–Si9 3.32, 2.11, 1.64